Calculated reaction energies (electronic energies, gas phase; reactants and products apart; closed-shell steps only; machine-learned potential)

From C[C@@H](N)[C@H]1N[C@]1(C)CO
1. C=C[C@H]1N[C@]1(C)CO.N; ΔE = 0.73 ± 0.03 eV  (loss of ammonia)
2. C/C(=C/O)[C@H](N)[C@@H](C)N; ΔE = -0.49 ± 0.03 eV
3. C/C(N)=C/C(C)(N)CO; ΔE = -0.64 ± 0.03 eV
4. C.C[C@]1(CO)N[C@@H]1C=N; ΔE = 0.66 ± 0.03 eV  (loss of methane)

---

From CC(C)NC=O.OC1=C(F)NN1F
1. CC(C)N[C@@H](O)[C@@]1(O)C(F)=NN1F; ΔE = -0.87 ± 0.04 eV  (addition)
2. CC(C)NC(O)N1C(F)=C(O)N1F; ΔE = 0.02 ± 0.04 eV  (addition)
3. CC(C)/N=C\O[C@@]1(O)[C@H](F)NN1F; ΔE = -0.83 ± 0.04 eV  (addition)

---

From C=CCC#CF.ClC1OC2=C1C2
1. C=CC=C=C(F)[C@@]12C[C@@H]1O[C@@H]2Cl; ΔE = -4.88 ± 0.04 eV  (addition)

---

From CN/C(SC)=C1\NOC[SiH2]1
1. C/N=C(\SC)C(=N)[SiH2]CO; ΔE = -1.46 ± 0.03 eV
2. C/[NH+]=C(/SC)C(=N)[SiH2]C[O-]; ΔE = 1.10 ± 0.09 eV  (ring opening)
3. C=O.CNC1=C([NH-])[SiH2][S+]1C; ΔE = 0.82 ± 0.03 eV  (loss of formaldehyde)

---

From CC/C(=C/N)NNCF
1. CCC(=N)CN.N=CF; ΔE = -0.47 ± 0.03 eV
2. C=NN/C(=C\N)CC.F; ΔE = 0.37 ± 0.03 eV  (loss of hydrogen fluoride)

---

From CCO.COOC[SiH3]
1. CCO[SiH2]COOC.[H][H]; ΔE = -0.80 ± 0.02 eV

---

From S=C1N[C@@H]2C[C@@]1(Cl)O2
1. C=CNC(=S)C(=O)Cl; ΔE = -1.18 ± 0.02 eV
2. C=C(Cl)C(=S)NC=O; ΔE = -1.00 ± 0.02 eV
3. OC1(Cl)CC=NC1=S; ΔE = -1.03 ± 0.02 eV

---

From C[BH2-][NH2+]C(=O)CC1CCC1
1. CBN.O=CCC1CCC1; ΔE = -0.53 ± 0.03 eV
2. CBNC(=O)CC1CCC1.[H][H]; ΔE = -0.37 ± 0.03 eV  (loss of hydrogen)
3. BNC(=O)CC1CCC1.C; ΔE = -0.58 ± 0.03 eV  (loss of methane)
4. C[BH2-]/[NH+]=C(\O)CC1CCC1; ΔE = -0.30 ± 0.03 eV  ([1,3] hydrogen shift)
5. C[BH2-][NH2+]C(=O)[C@@H]1C[C@H]1CC; ΔE = -0.14 ± 0.03 eV